Isomers by computed energy, kcal/mol (gas phase, no zero-point energy; best shapes found; from a machine-learned potential, ±0.8 kcal/mol)

CCC1(C)C=CCS1 < C/C=C(C)\C=C/CS < C=C(/C=C\CS)CC
0.0, 18.7, 20.9

---

C[C@H]1[C@](C)(SBr)CO[C@@]1(C)O < C[C@@H]1[C@@](C)(O)OC[C@@]1(C)SBr < CC(=O)[C@@H](C)[C@@](C)(CO)SBr < C=C(O)[C@@H](C)[C@@](C)(CO)SBr < C/C(O)=C(\C)C(C)(CO)SBr
0.0, 3.1, 5.8, 16.9, 22.4